Computed reactions and barriers (gas phase, no zero-point energy; reactants and products apart; ±0.5 kcal/mol)

C=CCO[C:1](C)=[O:2].[OH2:3]>>C=CCO[C:1](C)([OH:2])[OH:3]
broken O3–H4; formed C1–O3, O2–H4
Ea = 43 kcal/mol   ΔE +4 kcal/mol

C=CC[O:2][C:1](C)=O.[OH2:3]>>C=CC[OH:2].C[C:1](=O)[OH:3]
broken C1–O2, O3–H4; formed C1–O3, O2–H4
Ea = 44 kcal/mol   ΔE +3 kcal/mol

CC(=O)OC[CH:1]=[CH2:2].[OH2:3]>>CC(=O)OC[CH:1]([CH3:2])[OH:3]
broken O3–H4; formed C1–O3, C2–H4
Ea = 55 kcal/mol   ΔE -17 kcal/mol

CC(=O)OC[CH:1]=[CH2:2].[OH2:3]>>CC(=O)OC[CH2:1][CH2:2][OH:3]
broken O3–H4; formed C1–H4, C2–O3
Ea = 57 kcal/mol   ΔE -14 kcal/mol